[R]NC(=O)N[Si](C)(C)C: calculated barriers for 7 substituents R (gas phase, no zero-point energy; products apart; lowest routes found; from a machine-learned potential, ±0.6 kcal/mol)

R = methylthio: CSNC(=O)N[Si](C)(C)C → CSN.C[Si](C)(C)N=C=O

| R | barrier (kcal/mol) | reaction energy (kcal/mol) |
|---|---|---|
| bromo | 48 | 8 |
| methyl | 50 | 15 |
| chloro | 52 | 11 |
| H | 52 | 11 |
| methylthio | 52 | 12 |
| 4-fluorophenyl | 52 | 12 |
| 2-furyl | 54 | 12 |